Easiest reactions found, calculated (gas phase, electronic energies; reactants and products apart; closed-shell steps only)

**CSOC(F)(S)C(C)(C)C**

| product | barrier (kJ/mol) | reaction energy (kJ/mol) |
|---|---|---|
| CSOC(=S)C(C)(C)C.F | 164 ± 3 | 24 ± 3 |
| CC(C)(C)C(F)=S.CSO | 182 ± 3 | 59 ± 3 |
| C=S.CC(C)(C)C(O)(F)S | 254 ± 3 | 37 ± 3 |
| CC(C)C.CSOC(F)=S | 330 ± 3 | 71 ± 3 |
| CSOC(C)(S)C(C)(C)F | 372 ± 3 | 12 ± 3 |
| CSOC(C)(F)C(C)(C)S | 376 ± 3 | -15 ± 3 |

---

**CC1=C(Cl)CC(=S)O1**

| product | barrier (kJ/mol) | reaction energy (kJ/mol) |
|---|---|---|
| CC(=O)/C(Cl)=C\C=S | 209 ± 2 | 45 ± 2 |
| CC(=O)C(Cl)C=C=S | 247 ± 2 | 63 ± 2 |
| C=C1O[C@@]2(S)C[C@@]12Cl | 320 ± 2 | 200 ± 2 |
| C=C=C(Cl)CC(=O)S | 345 ± 2 | 98 ± 2 |

---

**N#CC(N)(Cl)ON=O**

| product | barrier (kJ/mol) | reaction energy (kJ/mol) |
|---|---|---|
| N#CC(N)=O.O=NCl | 40 ± 3 | -62 ± 2 |
| Cl.N#CC(=N)ON=O | 96 ± 2 | 35 ± 2 |
| N#CC(=O)Cl.NN=O | 102 ± 3 | -8 ± 2 |
| N#CN=O.NC(=O)Cl | 138 ± 3 | -9 ± 2 |

---

**F[C@@H](Cl)[C@@H]1C=N1.N#CC(=O)SN1NO1**

| product | barrier (kJ/mol) | reaction energy (kJ/mol) |
|---|---|---|
| O=C(/C=N/[C@H]1N=C1[C@@H](F)Cl)SN1NO1 | 177 ± 4 | -53 ± 4 |

---

**CO/C(O)=C\C(=O)C(C)C**

| product | barrier (kJ/mol) | reaction energy (kJ/mol) |
|---|---|---|
| CC(C)C(=O)C=C=O.CO | 166 ± 2 | 53 ± 2 |
| CO/C(=C\C(=O)O)C(C)C | 203 ± 2 | -48 ± 2 |

---

**N=C=C1CC1=O**

| product | barrier (kJ/mol) | reaction energy (kJ/mol) |
|---|---|---|
| N#CC1=C(O)C1 | 134 ± 2 | -38 ± 2 |
| N=C=C=CC=O | 239 ± 2 | -45 ± 2 |
| N=C=CC=C=O | 249 ± 2 | -93 ± 2 |
| O=C1CC12C=N2 | 267 ± 2 | 97 ± 2 |

---

**N=C[C@@H]1C[C@@H](Br)[C@@H]1S**

| product | barrier (kJ/mol) | reaction energy (kJ/mol) |
|---|---|---|
| N/C=C1/C[C@@H](Br)[C@@H]1S | 298 ± 2 | 5 ± 2 |
| N=CC1C=C(Br)C1.S | 318 ± 3 | 120 ± 2 |

---

**CO[C@@H]1CON[C@@H](C)C1**

| product | barrier (kJ/mol) | reaction energy (kJ/mol) |
|---|---|---|
| CO[C@@H]1[CH-]O[NH2+][C@@H](C)C1 | 295 ± 3 | 283 ± 3 |
| CO[C@H]1[CH-][C@H](C)[NH2+]OC1 | 302 ± 3 | 284 ± 3 |
| C.COC1CC=NOC1 | 384 ± 9 | 48 ± 3 |

---

**CC1=C(/C=C/CS)C(N)C1**

| product | barrier (kJ/mol) | reaction energy (kJ/mol) |
|---|---|---|
| C=C(C)C(/C=C/CS)=C/N | 107 ± 3 | -34 ± 3 |
| C=C1CC(N)/C1=C/CCS | 188 ± 3 | 21 ± 3 |

---

**COC=C=C1CCC(C)=N1**

| product | barrier (kJ/mol) | reaction energy (kJ/mol) |
|---|---|---|
| C#CC1CCC(C)=N1.C=O | 235 ± 3 | 72 ± 3 |
| C=C1CCC(=C=COC)N1 | 302 ± 3 | 22 ± 3 |
| CO/C=C/C1=NC(C)=CC1 | 304 ± 3 | -83 ± 3 |
| C=C1CCC(/C=C/OC)=N1 | 359 ± 3 | -76 ± 3 |
| C#CC1=NC(C)(OC)CC1 | 379 ± 3 | 7 ± 3 |
| C/C=C(/C)N=C=C=COC | 389 ± 3 | 87 ± 3 |

---

**CN(C)C/N=C(\N)[O-]**

| product | barrier (kJ/mol) | reaction energy (kJ/mol) |
|---|---|---|
| CN(C)C/N=C(\[NH-])O | 156 ± 2 | 45 ± 2 |

---

**C[NH+]1[BH-](CO)C1(O)O**

| product | barrier (kJ/mol) | reaction energy (kJ/mol) |
|---|---|---|
| CNBCO.O.[C-]#[O+] | 201 ± 2 | -78 ± 2 |